Isomers, calculated energies in kcal/mol (gas phase, electronic energies; best shapes found; ±0.6 kcal/mol)

C[C@@]1(F)C(S)=CC[C@@H]1Br < C[C@H]1C[C@H](Br)C(F)=C1S < C[C@H]1CC=C(F)[C@]1(S)Br < CCCC(Br)C(F)=C=S
0.0, 1.0, 6.6, 31.4